Computed reactant, transition state and product (electronic energies, gas phase; ±0.6 kcal/mol)

N/C=C\C(Cl)ON → N=O.NC/C=C/Cl

Start (Å)
N -1.49 -0.73 -1.07
C -0.30 -1.29 -0.68
C 0.46 -0.90 0.35
C 0.05 0.25 1.23
Cl 1.39 0.64 2.38
O -0.35 1.39 0.52
N 0.63 1.89 -0.38
H -1.81 -0.95 -2.00
H -1.66 0.22 -0.78
H 0.00 -2.16 -1.25
H 1.35 -1.45 0.60
H -0.81 0.02 1.85
H 1.01 1.08 -0.86
H 1.38 2.24 0.22

Saddle point (Å), 52.7 kcal/mol above the start
N -1.42 -0.65 -0.66
C -0.03 -0.85 -0.64
C 0.65 -0.75 0.64
C 0.09 -0.12 1.69
Cl 0.98 0.18 3.13
O -0.31 1.93 -0.18
N 0.46 1.54 -1.11
H -1.80 -0.70 -1.59
H -1.66 0.25 -0.24
H 0.32 -1.63 -1.31
H 1.68 -1.05 0.68
H -0.94 0.18 1.74
H 0.39 0.30 -1.25
H 1.45 1.62 -0.78

Product (Å), 31.8 kcal/mol from the start
N -1.41 -0.58 -0.69
C -0.03 -1.02 -0.83
C 0.75 -0.87 0.43
C 0.21 -0.50 1.59
Cl 1.15 -0.31 3.03
O -0.59 2.60 -0.07
N 0.50 2.35 -0.52
H -1.95 -0.86 -1.49
H -1.45 0.43 -0.64
H -0.04 -2.08 -1.12
H 1.82 -1.06 0.38
H -0.84 -0.31 1.71
H 0.52 -0.50 -1.63
H 1.20 2.98 -0.05

Changing bonds at start, saddle and product (Å; atoms numbered as listed): C4–O6 1.40, 2.80, 3.61; N7–H13 1.02, 1.26, 3.05; C2–H13 2.71, 1.37, 1.10


C=C1C[C@@H]2C=C[C@H]1[C@@]2(Cl)N=O → C=C1C=C[C@@H]2ON=C(Cl)[C@@H]2C1 ([3,3] sigmatropic shift)

Start (Å)
C -1.72 1.78 -0.80
C -0.84 0.92 -0.30
C 0.09 1.13 0.89
C 0.87 -0.22 0.94
C 1.70 -0.26 -0.33
C 0.86 -0.41 -1.37
C -0.56 -0.48 -0.81
C -0.24 -1.19 0.51
Cl -1.61 -1.32 1.62
N 0.15 -2.64 0.31
O 1.17 -2.94 0.86
H -2.35 1.50 -1.64
H -1.84 2.77 -0.39
H 0.76 1.97 0.76
H -0.49 1.28 1.80
H 1.38 -0.44 1.86
H 2.76 -0.11 -0.38
H 1.10 -0.40 -2.42
H -1.32 -0.93 -1.43

Saddle point (Å), 28.3 kcal/mol above the start
C -1.97 1.58 -0.59
C -0.83 0.91 -0.35
C 0.12 1.17 0.80
C 0.83 -0.17 0.98
C 1.72 -0.40 -0.22
C 0.99 -0.40 -1.37
C -0.41 -0.26 -1.12
C -0.25 -1.24 0.80
Cl -1.72 -1.15 1.69
N 0.11 -2.48 0.40
O 1.35 -2.55 0.20
H -2.62 1.29 -1.41
H -2.25 2.43 0.00
H 0.84 1.95 0.56
H -0.43 1.47 1.69
H 1.36 -0.28 1.93
H 2.79 -0.48 -0.15
H 1.38 -0.71 -2.33
H -1.14 -0.68 -1.81

Product (Å), -28.3 kcal/mol from the start
C -2.01 1.54 -0.69
C -0.82 0.96 -0.55
C 0.01 1.09 0.70
C 0.75 -0.19 1.05
C 1.51 -0.83 -0.11
C 0.86 -0.60 -1.44
C -0.22 0.17 -1.62
C -0.12 -1.38 1.39
Cl -1.49 -1.28 2.40
N 0.28 -2.50 0.93
O 1.44 -2.26 0.17
H -2.57 1.46 -1.62
H -2.46 2.11 0.11
H 0.75 1.87 0.54
H -0.62 1.40 1.54
H 1.41 -0.01 1.90
H 2.57 -0.59 -0.12
H 1.28 -1.17 -2.26
H -0.69 0.22 -2.60

Bond lengths, start to saddle to product (Å; atoms in order): C7–C8 1.54, 2.16, 3.39; C5–O11 2.98, 2.22, 1.46


C=C(S)SC#CSC → C=C1S[C]C(SC)S1

Start (Å)
C -0.82 2.39 2.77
C -0.49 1.39 1.94
S 0.99 0.47 2.14
S -1.72 0.87 0.76
C -0.79 0.35 -0.53
C -0.18 -0.08 -1.50
S 0.67 -0.57 -2.84
C 0.76 -2.35 -2.57
H -0.16 2.69 3.56
H -1.77 2.90 2.67
H 1.11 0.14 0.85
H 1.32 -2.57 -1.66
H -0.24 -2.77 -2.51
H 1.28 -2.77 -3.43

Saddle point (Å), 28.2 kcal/mol above the start
C -0.64 2.43 2.23
C -0.62 1.29 1.52
S 0.51 0.02 1.56
S -2.17 1.05 0.57
C -1.71 0.19 -0.72
C -0.61 -0.48 -0.99
S 0.42 -0.55 -2.34
C 1.42 -1.98 -1.88
H 0.15 2.66 2.93
H -1.48 3.11 2.15
H -0.20 -0.88 0.04
H 1.93 -1.79 -0.94
H 0.81 -2.87 -1.82
H 2.16 -2.10 -2.67

Product (Å), 7.5 kcal/mol from the start
C -0.68 2.25 2.08
C -0.84 1.24 1.22
S 0.13 -0.18 1.03
S -2.24 1.20 0.09
C -1.96 -0.09 -0.84
C -0.68 -0.78 -0.54
S 0.33 -0.55 -2.03
C 1.78 -1.48 -1.51
H 0.15 2.30 2.76
H -1.41 3.05 2.11
H -0.85 -1.85 -0.41
H 2.26 -1.01 -0.66
H 1.52 -2.51 -1.29
H 2.47 -1.47 -2.36

Changing bonds at start, saddle and product (Å; atoms numbered as listed): S3–H11 1.34, 1.91, 2.41; S3–C6 3.86, 2.83, 1.86; C6–H11 2.69, 1.17, 1.09